Calculated reactions, lowest barriers found (gas phase, no zero-point energy; products apart; machine-learned potential)

{
  "reactant": "NCCNC(=O)CN",
  "reactions_kcal_mol": [
    {
      "product": "NCC/N=C(/O)CN",
      "barrier": 50,
      "reaction_energy": 15,
      "error": 1,
      "type": "[1,3] hydrogen shift"
    },
    {
      "product": "N/C=C(/O)NCCN",
      "barrier": 66,
      "reaction_energy": 26,
      "error": 1,
      "type": "[1,3] hydrogen shift"
    },
    {
      "product": "C=CN.N=C(O)CN",
      "barrier": 68,
      "reaction_energy": 28,
      "error": 1
    },
    {
      "product": "C=CNC(=O)CN.N",
      "barrier": 72,
      "reaction_energy": 12,
      "error": 1,
      "type": "loss of ammonia"
    },
    {
      "product": "N/C=C(/[O-])[NH2+]CCN",
      "barrier": 79,
      "reaction_energy": 38,
      "error": 1,
      "type": "[1,3] hydrogen shift"
    },
    {
      "product": "C=N.CNC(=O)CN",
      "barrier": 83,
      "reaction_energy": 24,
      "error": 2
    },
    {
      "product": "CN.NCCN=C=O",
      "barrier": 89,
      "reaction_energy": 21,
      "error": 1,
      "type": "loss of methylamine"
    }
  ]
}

---

{
  "reactant": "CNC(=O)COP(=O)(O)O",
  "reactions_kcal_mol": [
    {
      "product": "C/N=C(\\O)COP(=O)(O)O",
      "barrier": 36,
      "reaction_energy": 14,
      "error": 1
    },
    {
      "product": "CN1C(=O)COP1(O)(O)O",
      "barrier": 37,
      "reaction_energy": 14,
      "error": 1
    },
    {
      "product": "C/N=C(/O)COP(=O)(O)O",
      "barrier": 51,
      "reaction_energy": 20,
      "error": 1,
      "type": "[1,3] hydrogen shift"
    },
    {
      "product": "CNC(=O)C1OP1(O)(O)O",
      "barrier": 65,
      "reaction_energy": 46,
      "error": 1
    }
  ]
}

---

{
  "reactant": "O=C(CCl)NCC1CO1",
  "reactions_kcal_mol": [
    {
      "product": "O/C(CCl)=N/CC1CO1",
      "barrier": 52,
      "reaction_energy": 16,
      "error": 1,
      "type": "[1,3] hydrogen shift"
    },
    {
      "product": "CC(=O)CNC(=O)CCl",
      "barrier": 61,
      "reaction_energy": -29,
      "error": 2
    },
    {
      "product": "O=C(CCl)N/C=C/CO",
      "barrier": 64,
      "reaction_energy": -13,
      "error": 1
    },
    {
      "product": "O=CCCNC(=O)CCl",
      "barrier": 65,
      "reaction_energy": -23,
      "error": 2
    },
    {
      "product": "CCl.O=C=NCC1CO1",
      "barrier": 90,
      "reaction_energy": 19,
      "error": 1,
      "type": "loss of chloromethane"
    },
    {
      "product": "C1CO1.C=NC(=O)CCl",
      "barrier": 109,
      "reaction_energy": 40,
      "error": 1
    }
  ]
}

---

{
  "reactant": "NCCNC(=O)CCN",
  "reactions_kcal_mol": [
    {
      "product": "NCC/N=C(/O)CCN",
      "barrier": 50,
      "reaction_energy": 17,
      "error": 1,
      "type": "[1,3] hydrogen shift"
    },
    {
      "product": "NCCNC1(O)CCN1",
      "barrier": 66,
      "reaction_energy": 32,
      "error": 1
    },
    {
      "product": "C=CN.N=C(O)CCN",
      "barrier": 69,
      "reaction_energy": 28,
      "error": 1
    },
    {
      "product": "C=CNC(=O)CCN.N",
      "barrier": 73,
      "reaction_energy": 12,
      "error": 1,
      "type": "loss of ammonia"
    },
    {
      "product": "CCN.NCCN=C=O",
      "barrier": 90,
      "reaction_energy": 20,
      "error": 1
    },
    {
      "product": "C=NC(=O)CCN.CN",
      "barrier": 101,
      "reaction_energy": 37,
      "error": 1,
      "type": "loss of methylamine"
    },
    {
      "product": "C=N.CC(=O)NCCN",
      "barrier": 104,
      "reaction_energy": 23,
      "error": 1
    }
  ]
}